Computed reactions, easiest found (electronic energies, gas phase; relative to separate molecules; products apart, ions in contact; closed-shell steps only)

# FC1(CBr)OCS1
1. C=S.O=C(F)CBr; barrier 161 ± 2 kJ/mol, reaction energy 14 ± 2 kJ/mol  (retro-[2+2] cycloaddition)
2. C=O.FC(=S)CBr; barrier 189 ± 2 kJ/mol, reaction energy 64 ± 2 kJ/mol  (retro-[2+2] cycloaddition)
3. Br/C=C1/OCS1.F; barrier 226 ± 2 kJ/mol, reaction energy 81 ± 2 kJ/mol  (loss of hydrogen fluoride)
4. FC1(Br)COCS1; barrier 262 ± 2 kJ/mol, reaction energy -20 ± 2 kJ/mol

---

# C#CSC.c1c[nH]cn1
1. C=C(SC)C1C=NC=N1; barrier 176 ± 3 kJ/mol, reaction energy -88 ± 3 kJ/mol  (addition)
2. C=C=[S+]C.c1c[n-]cn1; barrier 191 ± 3 kJ/mol, reaction energy 162 ± 3 kJ/mol  (hydrogen transfer between molecules)
3. C=C(SC)n1ccnc1; barrier 208 ± 3 kJ/mol, reaction energy -150 ± 3 kJ/mol  (addition)
4. CSC#CC1N=CCN1; barrier 213 ± 3 kJ/mol, reaction energy 20 ± 3 kJ/mol  (addition)

---

# OC1=NC(Br)NC1
1. Br.OC1=NC=NC1; barrier 59 ± 2 kJ/mol, reaction energy 48 ± 2 kJ/mol  (loss of hydrogen bromide)
2. OC1(Br)CNC=N1; barrier 71 ± 2 kJ/mol, reaction energy 11 ± 2 kJ/mol  ([1,3] shift of a group)
3. O=C1CNC(Br)N1; barrier 179 ± 2 kJ/mol, reaction energy -48 ± 2 kJ/mol  ([1,3] hydrogen shift)
4. CNC(Br)N=C=O; barrier 354 ± 2 kJ/mol, reaction energy 6 ± 2 kJ/mol

---

# C#CSC.C=[N+](C)[O-]
1. CSC1=CCN(C)O1; barrier 46 ± 2 kJ/mol, reaction energy -198 ± 2 kJ/mol  ([3+2] cycloaddition)
2. CSC1=CON(C)C1; barrier 47 ± 2 kJ/mol, reaction energy -193 ± 2 kJ/mol  ([3+2] cycloaddition)
3. C[S+]=C=CCN(C)[O-]; barrier 64 ± 3 kJ/mol, reaction energy 23 ± 9 kJ/mol  (addition)
4. C#CSCN(C)OC; barrier 242 ± 2 kJ/mol, reaction energy -45 ± 2 kJ/mol

---

# NC#CCNS.[O-]C12O[S+]1N2Cl
1. N[C]/C(CNS)=N/SOC(=O)Cl; barrier 99 ± 4 kJ/mol, reaction energy -202 ± 4 kJ/mol
2. N=C=C(CNS)N(Cl)C(=O)OS; barrier 161 ± 9 kJ/mol, reaction energy -151 ± 4 kJ/mol

---

# C#CCF.C=[N+](C)[O-]
1. CN1CC=C(CF)O1; barrier 42 ± 2 kJ/mol, reaction energy -204 ± 2 kJ/mol  ([3+2] cycloaddition)
2. CN1CC(CF)=CO1; barrier 53 ± 2 kJ/mol, reaction energy -204 ± 2 kJ/mol  ([3+2] cycloaddition)

---

# CSSCC(O)BO
1. C=C(O)BO.CSS; barrier 232 ± 3 kJ/mol, reaction energy 72 ± 2 kJ/mol
2. CSS/C=C/BO.O; barrier 269 ± 2 kJ/mol, reaction energy 31 ± 2 kJ/mol  (loss of water)
3. CS.OBC(O)C=S; barrier 295 ± 2 kJ/mol, reaction energy 100 ± 2 kJ/mol  (loss of methanethiol)
4. CSSC.O=CBO; barrier 376 ± 2 kJ/mol, reaction energy 89 ± 2 kJ/mol
5. CS[S+](C)[BH-](O)C=O; barrier 385 ± 2 kJ/mol, reaction energy 72 ± 2 kJ/mol
6. BO.CSSCC=O; barrier 395 ± 2 kJ/mol, reaction energy 102 ± 2 kJ/mol

---

# C=CC#CC=O.CC1(Cl)N=C1N
1. CC1(Cl)C(=N)N1CC=C=C=CO; barrier 82 ± 4 kJ/mol, reaction energy -12 ± 4 kJ/mol  (addition)
2. C=CC1=C=CO[C@]2(N)N1[C@]2(C)Cl; barrier 112 ± 4 kJ/mol, reaction energy 20 ± 4 kJ/mol  ([4+2] cycloaddition)
3. C=C/C=C(\C=O)N1C(=N)C1(C)Cl; barrier 127 ± 4 kJ/mol, reaction energy -138 ± 4 kJ/mol  (addition)
4. C=CC(=C=CO)NC1=NC1(C)Cl; barrier 152 ± 4 kJ/mol, reaction energy -49 ± 4 kJ/mol  (addition)
5. C=CC#C[C@H](O)NC1=N[C@]1(C)Cl; barrier 181 ± 4 kJ/mol, reaction energy -44 ± 4 kJ/mol  (addition)